Calculated relative energies of isomers, eV (electronic energies, gas phase; best shapes found; ±0.02 eV)

| isomer | energy |
|---|---|
| CC(Cl)(C=S)CCl | 0.00 |
| C[C@H](Cl)[C@H](Cl)C=S | 0.03 |
| CCC(Cl)(Cl)C=S | 0.13 |
| C=CC(Cl)(Cl)CS | 0.23 |

---

| isomer | energy |
|---|---|
| C=CC(OC)C(N)(F)F | 0.00 |
| C/C=C(/OC)C(N)(F)F | 0.03 |
| COC1(C(N)(F)F)CC1 | 0.22 |

---

| isomer | energy |
|---|---|
| C=C(CS)N(C)BC | 0.00 |
| CN1C[BH2-][S+]2CC12C | 1.52 |
| BCN(C)C(=C)CS | 2.21 |

---

| isomer | energy |
|---|---|
| C/C=N\C=C/C(=O)F | 0.00 |
| OC1=CC=NC(F)C1 | 0.01 |
| OC1(F)C=CN=CC1 | 0.06 |
| OC1CC(F)=CC=N1 | 0.19 |
| O[C@@]1(F)[C@H]2C=NC[C@H]21 | 0.74 |
| F[C@]12CCN=C[C@H]1O2 | 0.82 |